Easiest reactions found, calculated (gas phase, no zero-point energy; products apart; ±3 kJ/mol)

Reactions of OB[C@]1([C@@H](F)CO)N[C@@H]1F

| product | barrier (kJ/mol) | reaction energy (kJ/mol) | kind |
|---|---|---|---|
| OBN/C(=C/F)C(F)CO | 206 | -119 |  |
| OC[C@H](F)[C@H]1B(O)N[C@@H]1F | 222 | -173 |  |
| F.OB[C@@]1([C@@H](F)CO)C=N1 | 225 | 97 | loss of hydrogen fluoride |